Calculated reactions, lowest barriers found (gas phase, no zero-point energy; products apart; closed-shell steps only; from a machine-learned potential)

**C#C/C=C(\OC)C(C)N**

| product | reaction energy (kcal/mol) | barrier (kcal/mol) | kind |
|---|---|---|---|
| C#C/C=C/C(C)N.C=O | 13.8 ± 0.6 | 77.0 ± 2.1 | loss of formaldehyde |
| C#CC=C=C(C)N.CO | 29.6 ± 0.6 | 79.3 ± 0.6 | loss of methanol |
| C=C1C=C(C(C)N)OC1 | -36.6 ± 0.6 | 79.8 ± 2.1 |  |
| C=C=C[C@]1(OC)C[C@@H]1N | 11.5 ± 0.6 | 82.0 ± 0.6 |  |